Computed reactions, easiest found (electronic energies, gas phase; products apart; closed-shell steps only)

product, barrier, reaction energy (kJ/mol)

From CC/N=C\C#CN=S
C/C=N/C=C=CN=S	159 ± 9	-32 ± 9  ([1,5] hydrogen shift)

* * *

From C=C1COC1(O)SS
CC1(SS)COC1=O	111 ± 2	-125 ± 2
C=C1COC1=O.SS	134 ± 2	-5 ± 2
C=C(CO)C(=O)SS	156 ± 2	-94 ± 2
C=C(COS)C(O)=S	244 ± 2	10 ± 2

* * *

From C=N[C@H]1NCO[C@H]1C
C=N.CC1C=NCO1	232 ± 2	59 ± 2
C=NC(N=C)C(C)O	279 ± 2	24 ± 2
C=CC(N=C)NCO	296 ± 2	46 ± 2
C[C@@H]1OCN2[C@@H]1N2C	361 ± 2	99 ± 2
C1C[C@@H]2OCN[C@@H]2N1	400 ± 3	-64 ± 2